Retro-[2+2] cycloaddition, calculated reaction energy and barrier (gas phase, electronic energies; products apart; closed-shell steps only; from a machine-learned potential)

reaction energy, barrier in kcal/mol
CC(=S)[C@H]1O[C@@H](N)C1=O | CC(=S)C=O.NC=C=O | 20 ± 1 | 39 ± 1
CCOC1CSC1 | C=COCC.C=S | 28 ± 1 | 61 ± 2
C[C@]1(O)SC[C@@H]1S | C=CS.CC(O)=S | 15 ± 1 | 65 ± 2
CNC#CC1(C)CC(=O)S1 | C=C(C)C#CNC.O=C=S | -1 ± 1 | 33 ± 1
OC12OCN1CCS2 | C=O.OC1=NCCS1 | -2 ± 1 | 37 ± 1
C[C@]12NC[C@H]1OC2=O | CC1=CCN1.O=C=O | -11 ± 1 | 48 ± 1
C[C@]1([C@@H]2CSP2)CO1 | C=CC1(C)CO1.P=S | 27 ± 1 | 46 ± 1
NC1NC/C1=C\S | C=N.NC=C=CS | 29 ± 1 | 50 ± 1
N[C@]1(O)C(=C=O)O[C@@H]1F | NC(O)=C=C=O.O=CF | -25 ± 1 | 55 ± 2
C=C=N[C@]1(O)CO[C@@H]1C | C=C=NC(=C)O.CC=O | 4 ± 1 | 68 ± 1
CC(Br)C1COC1 | C=CC(C)Br.C=O | 10 ± 1 | 69 ± 1
C[C@@H]1O[C@](C)(CO)O1 | CC(=O)CO.CC=O | -3 ± 1 | 37 ± 1